Isomers, calculated energies in kJ/mol (electronic energies, gas phase; best shapes found)

O=CC/C=C(\O)C(=O)Cl < O=C(Cl)C(=O)[C@@H]1C[C@@H]1O < O=C(Cl)[C@]1(O)O[C@H]2C[C@H]21 < O[C@]1(Cl)O[C@]12O[C@H]1C[C@H]12
0, 54 ± 3, 135 ± 3, 245 ± 3

[CH2+]C=C1CCCCC1 < C=CC1C[CH+]CCC1 < C=CC1[CH+]CCCC1
0, 80 ± 1, 91 ± 1

F[C@]12CC[C@@]1(F)N=C(Cl)O2 < O=C(Cl)NC1CC(F)=C1F < C=C/C(F)=C(/F)OC(=N)Cl < N=C(Cl)OC1(F)CC=C1F < N[C@]1(Cl)O[C@]2(F)C=C[C@]12F
0, 21 ± 3, 92 ± 3, 100 ± 3, 140 ± 3

N=CC(O)C1=CC1 < O/N=C/CC1=CC1 < ON/C=C/C1=CC1 < C1=C(CC2NO2)C1 < ON[C@H]1C=C2C[C@@H]21
0, 100 ± 2, 133 ± 2, 174 ± 2, 320 ± 2

C1C[C@H]2C[Cl+][C@@H](C1)C2 < ClC[C+]1CCCCC1 < ClCC1C[CH+]CCC1 < ClCC1CC[CH+]CC1 < ClCC1[CH+]CCCC1
0, 19 ± 2, 54 ± 2, 65 ± 2, 77 ± 2

CC(Cl)(Br)SC(=N)C=N < CC(Cl)(Br)SC1=CNN1 < CC(Cl)(Br)SC1=[NH+][N-]C1 < C[C@](Cl)(Br)S[C@H]1C=[NH+][N-]1
0, 162 ± 3, 213 ± 3, 242 ± 3

CC1(O)CCPNC1 < CC(O)(C=N)CCP < C[C@]1(CCP)O[C@H]1N
0, 86 ± 2, 134 ± 2

CC1SC1(C)C < CC1(C)CCS1 < CC(C)=C(C)S < C=C(C)C(C)S < C=CC(C)(C)S < C/C=C(\C)SC
0, 13 ± 2, 16 ± 2, 24 ± 2, 29 ± 2, 31 ± 2

N/C=C1\CCOCP1 < N=CC1CCOCP1 < C=P/C(=C/N)CCO < C=C(C=N)PCOC
0, 12 ± 2, 20 ± 2, 97 ± 2

C=C(N)/C(CC)=C(/C)O < C=C(N)/C(CC)=C(\C)O < CCC1=C(N)CC1(C)O < CCC(=C=N)C(C)(C)O
0, 9 ± 3, 32 ± 3, 50 ± 3